[1,4] hydrogen shift, calculated barrier and reaction energy (electronic energies, gas phase; closed-shell steps only; machine-learned potential)

barrier, reaction energy in kcal/mol
C=C=C(N[SiH3])C(=O)OC>>C=C/C([NH+]=[SiH2])=C(\[O-])OC  33.5 ± 0.6  11.1 ± 2.1
C=C1C(C)=CCC(C)(F)N1O>>CC1=CCC(C)(F)[N+]([O-])=C1C  30.4 ± 0.8  -1.7 ± 0.8
[C-]#[N+]/C=N/C(=S)C#N>>[C-]#[N+][C]/N=C(\S)C#N  46.7 ± 0.6  34.5 ± 0.6
CC/C(N)=C1\CCCO1>>CCC(N)C1=[O+][CH-]CC1  85.4 ± 0.7  50.9 ± 0.6
C=C(O)C(=C)SC>>C=[S+][C-](C)C(=C)O  74.8 ± 2.1  30.2 ± 0.5
C=C/C(S)=C(\CCl)SC>>C/C=C([S-])/C(CCl)=[S+]/C  39.9 ± 0.6  23.8 ± 2.1